Computed reactions, easiest found (gas phase, electronic energies)

reaction, barrier, reaction energy (kJ/mol)
FC(=S)C1(Cl)OS1 -> O=C1SSC1(F)Cl | 116 ± 9 | -168 ± 2
FC(=S)C1(Cl)OS1 -> O=S=C(Cl)C(F)=S | 142 ± 9 | -57 ± 2
FC(=S)C1(Cl)OS1 -> O=[S+]/C(F)=C(/[S-])Cl | 172 ± 9 | -50 ± 2
FC(=S)C1(Cl)OS1 -> O=C(SCl)C(F)=S | 179 ± 9 | -142 ± 2
FC(=S)C1(Cl)OS1 -> O=C(Cl)C1(F)SS1 | 184 ± 9 | -149 ± 2